Easiest reactions found, calculated (gas phase, no zero-point energy; reactants and products apart; closed-shell steps only)

**C=NC(Cl)COCN**
* C=N/C=C\OCN.Cl, reaction energy 70 ± 2 kJ/mol, activation energy 169 ± 2 kJ/mol
* C=N.C=NC(Cl)CO, reaction energy 69 ± 2 kJ/mol, activation energy 234 ± 2 kJ/mol
* NC/C=N\C(Cl)CO, reaction energy -21 ± 2 kJ/mol, activation energy 366 ± 3 kJ/mol

**CB/C(=C\S)ON**
* CBC(C=S)ON, reaction energy 19 ± 2 kJ/mol, activation energy 187 ± 2 kJ/mol

**C#CC(C)CC.C=C(S)C#CS**
* C=C(S)C(=C=S)/C=C/C(C)CC, reaction energy -221 ± 4 kJ/mol, activation energy 87 ± 4 kJ/mol
* C=C(S)C(=C=S)C(=C)C(C)CC, reaction energy -220 ± 4 kJ/mol, activation energy 118 ± 4 kJ/mol
* C=C(S)C#CS/C=C/C(C)CC, reaction energy -147 ± 4 kJ/mol, activation energy 197 ± 9 kJ/mol

**C=C(C)C(N)(S)N=O**
* C=C(C)C(N)([S-])[NH+]=O, reaction energy 42 ± 2 kJ/mol, activation energy 92 ± 2 kJ/mol
* C=C(C)C([NH3+])([S-])N=O, reaction energy 63 ± 2 kJ/mol, activation energy 121 ± 2 kJ/mol
* C=C(C)C1(N)SN1O, reaction energy 9 ± 2 kJ/mol, activation energy 171 ± 9 kJ/mol
* C=C=C.N/C(S)=N/O, reaction energy 68 ± 2 kJ/mol, activation energy 208 ± 2 kJ/mol

**CCOC(O)/C=C(\CC)OC**
* CC/C(=C\C=O)OC.CCO, reaction energy 32 ± 2 kJ/mol, activation energy 178 ± 2 kJ/mol
* CC=O.CCC(/C=C/O)OC, reaction energy 59 ± 2 kJ/mol, activation energy 230 ± 2 kJ/mol
* CCO[C@@H](O)[C@H](C)C(=O)CC, reaction energy -97 ± 2 kJ/mol, activation energy 303 ± 2 kJ/mol

**C[C@@H]1C[C@@H]2C[C@]2(CCl)[C@H]1C**
* CC1=C(CCl)[C@@H](C)[C@H](C)C1, reaction energy -49 ± 3 kJ/mol, activation energy 271 ± 9 kJ/mol
* CC1=C(CCl)[C@@H](C)C[C@H]1C, reaction energy -50 ± 3 kJ/mol, activation energy 307 ± 9 kJ/mol

**BNC(C)(C=C)C=S**
* C[C@@H]1[C@@H]2SBN[C@]12C, reaction energy -169 ± 2 kJ/mol, activation energy 117 ± 2 kJ/mol
* C=CC1(C)CSBN1, reaction energy -186 ± 2 kJ/mol, activation energy 140 ± 2 kJ/mol
* B/[NH+]=C(\C)C([S-])C=C, reaction energy 117 ± 2 kJ/mol, activation energy 150 ± 2 kJ/mol
* B=N.C/C=C(\C)C=S, reaction energy 38 ± 2 kJ/mol, activation energy 225 ± 2 kJ/mol
* BN/C(C)=C\S.C#C, reaction energy 131 ± 2 kJ/mol, activation energy 228 ± 2 kJ/mol
* BN1[C@@H](C)[C@@]1(C)C=S, reaction energy 46 ± 2 kJ/mol, activation energy 336 ± 2 kJ/mol
* BN[C@@]1(C=C)C[C@H]1S, reaction energy 34 ± 2 kJ/mol, activation energy 360 ± 2 kJ/mol
* BN[C@@]1(C)C(=C)[C@H]1S, reaction energy 65 ± 2 kJ/mol, activation energy 360 ± 3 kJ/mol

**CC1(PO)C=N1**
* CC1(P=O)CN1, reaction energy -78 ± 2 kJ/mol, activation energy 127 ± 2 kJ/mol
* C/C(C=N)=P\O, reaction energy -139 ± 2 kJ/mol, activation energy 140 ± 9 kJ/mol
* [C-]#[N+]C(C)PO, reaction energy -87 ± 2 kJ/mol, activation energy 170 ± 2 kJ/mol
* CC12CN1P2O, reaction energy -71 ± 2 kJ/mol, activation energy 179 ± 2 kJ/mol
* C/C(C=N)=[PH+]/[O-], reaction energy -92 ± 2 kJ/mol, activation energy 200 ± 2 kJ/mol

**CC(N)=C=NC(C)(C)O**
* CC(C)=O.CC(N)C#N, reaction energy -69 ± 3 kJ/mol, activation energy 95 ± 3 kJ/mol
* C=C(C)O.CC(N)C#N, reaction energy -23 ± 3 kJ/mol, activation energy 148 ± 3 kJ/mol

**OCCC(S)C(F)=S**
* F[C@@]1(S)OCC[C@@H]1S, reaction energy -36 ± 2 kJ/mol, activation energy 130 ± 3 kJ/mol
* F[C@@]1(S)OCC[C@H]1S, reaction energy -37 ± 2 kJ/mol, activation energy 130 ± 2 kJ/mol
* F.S=C1OCCC1S, reaction energy -25 ± 2 kJ/mol, activation energy 177 ± 2 kJ/mol
* F.OCCC1SC1=S, reaction energy 57 ± 2 kJ/mol, activation energy 190 ± 2 kJ/mol
* C=CC(S)C(F)=S.O, reaction energy 60 ± 2 kJ/mol, activation energy 294 ± 2 kJ/mol
* F[C@@H]1SOCC[C@@H]1S, reaction energy 35 ± 2 kJ/mol, activation energy 327 ± 3 kJ/mol
* OCC[C@@H]1S[C@]1(F)S, reaction energy 32 ± 2 kJ/mol, activation energy 362 ± 3 kJ/mol

**NC(=S)C=C=C=O**
* N=C1SC1C=C=O, reaction energy 24 ± 2 kJ/mol, activation energy 134 ± 2 kJ/mol
* N=C(S)C=C=C=O, reaction energy 48 ± 2 kJ/mol, activation energy 180 ± 2 kJ/mol
* N=C1SC1C#CO, reaction energy 157 ± 2 kJ/mol, activation energy 275 ± 2 kJ/mol

**CC(=N)CN=O**
* C=C(C)NN=O, reaction energy -18 ± 2 kJ/mol, activation energy 126 ± 2 kJ/mol
* C=C([NH-])C[NH+]=O, reaction energy 136 ± 9 kJ/mol, activation energy 195 ± 9 kJ/mol
* CC1(N)C=NO1, reaction energy -25 ± 2 kJ/mol, activation energy 209 ± 2 kJ/mol
* CC(=N)/C=[NH+]\[O-], reaction energy -39 ± 2 kJ/mol, activation energy 227 ± 2 kJ/mol
* CC(=N)/C=N/O, reaction energy -81 ± 2 kJ/mol, activation energy 239 ± 2 kJ/mol
* CC(=N)/C=N\O, reaction energy -75 ± 2 kJ/mol, activation energy 252 ± 2 kJ/mol
* C=NOC(C)=N, reaction energy -71 ± 2 kJ/mol, activation energy 260 ± 2 kJ/mol
* C=C=N.CN=O, reaction energy 132 ± 2 kJ/mol, activation energy 323 ± 2 kJ/mol